Computed reactions and their energies (gas phase, electronic energies; products apart; machine-learned potential, ±0.5 kcal/mol)

reaction, reaction energy (kcal/mol)
CC(C)=C=CCN >> C#CC(C)C.C=N  25.6
COC(P)[O+](C)[BH2-]COP >> COBCOP.COCP  -21.5
COC(P)[O+](C)[BH2-]COP >> COC(P)[O+](C)[BH-](C)[PH2]=O  -28.5
COC(P)[O+](C)[BH2-]COP >> C=[BH-][O+](C)C(P)OC.O=[PH3]  26.3
CSC(C)=C=C=N >> CC#CC#N.CS  3.2
CSC(C)=C=C=N >> C=S.CC#CC=N  26.7
CSC(C)=C=C=N >> CC(=S)C(C)=C=N  -18.5
CSC(C)=C=C=N >> C=C(C#CN)SC  5.2
CSC(C)=C=C=N >> CS/C(C)=C/C#N  -34.1
CSC(C)=C=C=N >> CNC#CC(C)=S  4.0